Calculated reactions, lowest barriers found (gas phase, no zero-point energy; products apart; closed-shell steps only)

From CC(=O)CC(C)(C)O

| product | reaction energy (kcal/mol) | barrier (kcal/mol) | kind |
|---|---|---|---|
| C=C(C)O.CC(C)=O | 23 ± 1 | 38 ± 1 | loss of acetone |
| CC1(C)CC(C)(O)O1 | 13 ± 1 | 52 ± 1 |  |
| C=C(C)C.CC(=O)O | 8 ± 1 | 61 ± 1 | loss of acetic acid |
| C=C(O)CC(C)(C)O | 11 ± 1 | 69 ± 1 | [1,3] hydrogen shift |
| C/C(O)=C/C(C)(C)O | 10 ± 1 | 73 ± 1 | [1,3] hydrogen shift |
| C.CC1(C)CC(=O)O1 | 9 ± 1 | 85 ± 1 | loss of methane |
| CC(C)=O.CC(C)=O | 12 ± 1 | 86 ± 1 | loss of acetone |
| C.CC(=O)CC(C)=O | 11 ± 1 | 90 ± 1 | loss of methane |
| C.CC(C)(O)C=C=O | 28 ± 1 | 94 ± 1 | loss of methane |
| C=C=O.CC(C)(C)O | 30 ± 1 | 95 ± 1 | loss of ketene |

---

From C#CSC(C#C)CC

| product | reaction energy (kcal/mol) | barrier (kcal/mol) | kind |
|---|---|---|---|
| CCC=C=CC=C=S | -21 ± 1 | 21 ± 1 | [3,3] sigmatropic shift |
| C#CSC=C=C.C=C | 27 ± 1 | 61 ± 1 | loss of ethylene |

---

From FC1(C#CBr)CO1

| product | reaction energy (kcal/mol) | barrier (kcal/mol) | kind |
|---|---|---|---|
| O=CC(F)C#CBr | -15 ± 1 | 56 ± 2 |  |
| FC1=C=C(Br)OC1 | 3 ± 1 | 60 ± 1 | [1,3] shift of a group |
| O=C(C#CBr)CF | -19 ± 1 | 62 ± 1 |  |
| FC(Br)=C=C1CO1 | 9 ± 1 | 65 ± 1 | [1,3] shift of a group |
| O=CC(F)=C=CBr | -22 ± 1 | 82 ± 1 |  |